Computed reactant, transition state and product (electronic energies, gas phase; ±0.6 kcal/mol)

CO[C@]1(F)OC=C[C@]1(C)F → CO[C@]1(F)[C@H](C=O)[C@]1(C)F ([1,3] shift of a group)

Start (Å)
C 0.319 2.725 -0.223
O -0.293 1.546 0.309
C 0.188 0.395 -0.186
F 1.534 0.280 0.086
O 0.087 0.323 -1.593
C -0.285 -0.964 -1.886
C -0.625 -1.705 -0.836
C -0.541 -0.851 0.388
C 0.133 -1.453 1.594
F -1.824 -0.468 0.768
H -0.189 3.554 0.255
H 0.179 2.774 -1.301
H 1.379 2.748 0.019
H -0.257 -1.207 -2.934
H -0.960 -2.727 -0.853
H 1.131 -1.801 1.344
H -0.465 -2.295 1.939
H 0.199 -0.717 2.392

Saddle point (Å), 57.2 kcal/mol above the start
C 0.614 2.645 -0.406
O -0.153 1.618 0.289
C 0.294 0.449 0.418
F 1.590 0.291 0.389
O -0.634 0.601 -2.177
C -0.595 -0.626 -1.993
C -0.503 -1.326 -0.773
C -0.571 -0.736 0.575
C -0.063 -1.685 1.645
F -1.826 -0.264 0.976
H 0.164 3.578 -0.092
H 0.461 2.452 -1.462
H 1.658 2.593 -0.117
H -0.625 -1.293 -2.872
H -0.233 -2.372 -0.810
H 0.970 -1.966 1.463
H -0.685 -2.575 1.606
H -0.156 -1.229 2.628

Product (Å), 27.8 kcal/mol from the start
C 0.855 2.343 -0.691
O 0.155 1.619 0.324
C 0.443 0.313 0.357
F 1.712 0.047 0.809
O -1.548 0.698 -1.924
C -0.937 -0.335 -1.807
C -0.032 -0.685 -0.684
C -0.590 -0.656 0.764
C -0.330 -1.789 1.698
F -1.848 -0.162 0.877
H 0.481 3.359 -0.638
H 0.637 1.927 -1.672
H 1.926 2.330 -0.497
H -1.035 -1.133 -2.564
H 0.635 -1.515 -0.872
H 0.690 -2.147 1.594
H -1.021 -2.603 1.486
H -0.481 -1.456 2.723

Bond lengths, start to saddle to product (Å; atoms in order): C3–O5 1.41, 2.76, 3.05; C3–C7 2.34, 2.28, 1.52


CC#[O+].O=C(O)CCCO → CC(=[OH+])OCCCC(=O)O (addition)

Start (Å)
C 0.768 -1.598 0.438
C 1.627 -0.507 -0.116
O 1.476 0.688 0.106
O 2.564 -0.942 -0.935
C -0.412 -1.902 -0.500
C -1.227 -0.676 -0.870
O -1.629 0.084 0.277
H 0.398 -1.281 1.410
H 1.370 -2.494 0.565
H 3.064 -0.185 -1.275
H -0.048 -2.363 -1.419
H -1.047 -2.637 -0.005
H -2.099 -0.962 -1.456
H -0.636 0.006 -1.481
H -2.382 -0.349 0.685
C -0.251 2.688 0.459
C -0.010 1.661 1.447
O 0.059 1.119 2.424
H -1.008 3.353 0.877
H -0.597 2.217 -0.453
H 0.692 3.207 0.297

Saddle point (Å), 28.8 kcal/mol above the start
C 0.754 -1.780 0.240
C 1.711 -0.712 -0.210
O 1.437 0.472 -0.185
O 2.873 -1.183 -0.628
C -0.575 -1.766 -0.525
C -1.223 -0.416 -0.722
O -1.357 0.286 0.587
H 0.584 -1.610 1.306
H 1.213 -2.760 0.148
H 3.440 -0.437 -0.876
H -0.433 -2.167 -1.529
H -1.271 -2.435 -0.021
H -2.239 -0.499 -1.093
H -0.640 0.253 -1.345
H -1.054 0.042 1.746
C -0.409 2.601 0.226
C -0.621 1.386 1.015
O -0.408 1.135 2.194
H -1.287 3.233 0.369
H -0.293 2.373 -0.827
H 0.470 3.110 0.606

Product (Å), -15.6 kcal/mol from the start
C 0.759 -1.880 0.054
C 1.753 -0.792 -0.253
O 1.541 0.387 -0.047
O 2.887 -1.248 -0.765
C -0.570 -1.730 -0.698
C -1.161 -0.338 -0.707
O -1.201 0.141 0.690
H 0.578 -1.835 1.129
H 1.191 -2.851 -0.166
H 3.479 -0.497 -0.913
H -0.444 -2.008 -1.745
H -1.286 -2.430 -0.270
H -2.192 -0.335 -1.043
H -0.563 0.355 -1.283
H -0.932 0.682 2.818
C -0.475 2.456 0.210
C -0.776 1.281 1.049
O -0.688 1.477 2.317
H -1.284 3.171 0.371
H -0.393 2.222 -0.841
H 0.450 2.898 0.570

Changing bonds at start, saddle and product (Å; atoms numbered as listed): O7–H15 0.96, 1.22, 2.21; O7–C17 2.55, 1.39, 1.27; H15–O18 3.34, 1.35, 0.97